Calculated reactions, lowest barriers found (gas phase, no zero-point energy; products apart; closed-shell steps only)

# C=C=C(O)[SiH](C=C)NO
1. C=C=C(O)[SiH](O)NC=C; reaction energy -319 ± 3 kJ/mol   activation energy 194 ± 3 kJ/mol
2. C#C[C@]1(O)[C@H](C)[Si@@H]1NO; reaction energy 96 ± 3 kJ/mol   activation energy 205 ± 3 kJ/mol
3. C=C1C(=O)[C@H](C)[Si@H]1NO; reaction energy -111 ± 3 kJ/mol   activation energy 211 ± 3 kJ/mol
4. C=C1C(=O)[Si@H](NO)[C@@H]1C; reaction energy -76 ± 3 kJ/mol   activation energy 212 ± 3 kJ/mol
5. C=C=CO.C=C[SiH]1NO1; reaction energy 72 ± 3 kJ/mol   activation energy 250 ± 3 kJ/mol
6. C=C[SiH](NO)C(C)=C=O; reaction energy -129 ± 3 kJ/mol   activation energy 266 ± 3 kJ/mol
7. C=C=C(O)[SiH]1CCON1; reaction energy -37 ± 3 kJ/mol   activation energy 282 ± 3 kJ/mol
8. C=C=C1OCC[SiH]1NO; reaction energy -29 ± 3 kJ/mol   activation energy 297 ± 3 kJ/mol

* * *

# C=CC(=S)C(=C)O
1. O=C1CCC=C1S; reaction energy -112 ± 2 kJ/mol   activation energy 119 ± 2 kJ/mol
2. C=CC1(S)CC1=O; reaction energy 102 ± 2 kJ/mol   activation energy 152 ± 2 kJ/mol
3. C=CC(=S)C(C)=O; reaction energy -20 ± 2 kJ/mol   activation energy 269 ± 2 kJ/mol  ([1,3] hydrogen shift)

* * *

# C#CC/C=C/COO
1. C#CC[C@H]1O[C@@H]1CO; reaction energy -209 ± 1 kJ/mol   activation energy 185 ± 8 kJ/mol
2. C=C1CC1/C=C\OO; reaction energy 11 ± 1 kJ/mol   activation energy 231 ± 1 kJ/mol
3. C#CCOO.C=C=C; reaction energy 155 ± 1 kJ/mol   activation energy 292 ± 1 kJ/mol
4. OOC/C=C/C1C=C1; reaction energy 76 ± 1 kJ/mol   activation energy 305 ± 1 kJ/mol

* * *

# C=CC/C=C/COO
1. C[C@H]1C[C@H]1/C=C\OO; reaction energy 18 ± 1 kJ/mol   activation energy 229 ± 1 kJ/mol
2. OOC[C@H]1C[C@H]2C[C@@H]12; reaction energy 45 ± 1 kJ/mol   activation energy 278 ± 8 kJ/mol
3. OOC[C@H]1C[C@@H]2C[C@H]12; reaction energy 42 ± 1 kJ/mol   activation energy 322 ± 9 kJ/mol